Computed reactions and barriers (gas phase, no zero-point energy; reactants and products apart)

C=[C:1]=[C:2](C)ON.CO/[N:3]=C1\S[NH:4]1>>C=[CH:1][C:2](C)(ON)[N:3](OC)C1=[N:4]S1
broken N4–H5; formed C1–H5, C2–N3
ΔE = -130 ± 4 kJ/mol   activation energy 72 ± 4 kJ/mol

C1C(=[CH2:1])C1=[S:2].NCC/[N:3]=[N:4]/N>>NCC[N:3]1[CH2:1]C2=C(C2)[S:2][N:4]1N
formed C1–N3, S2–N4
ΔE = 30 ± 3 kJ/mol   activation energy 63 ± 4 kJ/mol

NCC/[N:3]=N/[NH2:4].S=C1C[C:2]1=[CH2:1]>>NCC[N:3](N=[NH:4])[C:2]1([CH3:1])CC1=S
broken N4–H5; formed C1–H5, C2–N3
ΔE = -114 ± 3 kJ/mol   activation energy 122 ± 3 kJ/mol

C[C:1](C[CH:4]=[NH:5])([OH:2])[Br:3]>>C[C:1](C[CH:4]([Br:3])[NH2:5])=[O:2]
broken C1–Br3, O2–H6; formed Br3–C4, N5–H6
ΔE = -34 ± 2 kJ/mol   activation energy 60 ± 2 kJ/mol

C[C:1](CC=N)([OH:2])[Br:3]>>C[C:1](CC=N)=[O:2].[BrH:3]
broken C1–Br3, O2–H4; formed Br3–H4
ΔE = 59 ± 2 kJ/mol   activation energy 138 ± 2 kJ/mol

O[C:2](Br)([CH3:1])[CH2:3]C=[NH:4]>>C(=[CH2:3])[NH2:4].O[C:2](Br)=[CH2:1]
broken C1–H5, C2–C3; formed N4–H5
ΔE = 148 ± 2 kJ/mol   activation energy 271 ± 2 kJ/mol

CC(O)(Br)[CH2:1]C=[NH:2]>>CC(O)(Br)/[CH:1]=C/[NH2:2]
broken C1–H3; formed N2–H3
ΔE = 21 ± 2 kJ/mol   activation energy 291 ± 2 kJ/mol

C[C:1](Br)([OH:2])[CH2:3]C=N>>C/[C:1](Br)=[CH:3]\C=N.[OH2:2]
broken C1–O2, C3–H4; formed O2–H4
ΔE = 80 ± 2 kJ/mol   activation energy 319 ± 2 kJ/mol

N=CC[C:2](Br)([CH3:1])[OH:3]>>N=CC[C:2](Br)=[CH2:1].[OH2:3]
broken C1–H4, C2–O3; formed O3–H4
ΔE = 99 ± 2 kJ/mol   activation energy 341 ± 2 kJ/mol

C[Si@@:1]1([C@H:2](F)Cl)C(=[O:4])[CH2:3]1>>C/[Si:1](C(=[CH2:3])[OH:4])=[C:2](/F)Cl
broken Si1–C3, C2–H5; formed O4–H5
ΔE = 29 ± 2 kJ/mol   activation energy 213 ± 2 kJ/mol

C=CC1N[C:1]1=[S:2].OC(C=[CH2:3])=[O:4]>>C=C[C@H]1N[C@:1]12[S:2][CH2:3]C=C(O)[O:4]2
formed C1–O4, S2–C3
ΔE = -42 ± 3 kJ/mol   activation energy 94 ± 3 kJ/mol

C=CC1C(=S)[NH:1]1.OC(C=[CH2:2])=[O:3]>>C=CC1C(=S)[N:1]1[CH2:2]C=C(O)[OH:3]
broken N1–H4; formed N1–C2, H4–O3
ΔE = 4 ± 3 kJ/mol   activation energy 103 ± 3 kJ/mol

C=CC1C(=[S:2])[NH:1]1.O=C(O)[CH:4]=[CH2:3]>>C=C[C@@H]1C([S:2][C@H:4](C(=O)O)[CH3:3])=[N:1]1
broken N1–H5; formed S2–C4, H5–C3
ΔE = -87 ± 3 kJ/mol   activation energy 116 ± 3 kJ/mol

OC(C=[CH2:3])=[O:4].S=C1NC1[CH:2]=[CH2:1]>>OC1=C[CH2:3][C@H:2]([C@H]2NC2=S)[CH2:1][O:4]1
formed C1–O4, C2–C3
ΔE = -48 ± 3 kJ/mol   activation energy 146 ± 3 kJ/mol

CC#C[C@@:1]1([OH:2])[C@@H]2C[C@@H:3]21>>CC#C[C:1](C1C[CH2:3]1)=[O:2]
broken C1–C3, O2–H4; formed C3–H4
ΔE = -136 ± 1 kJ/mol   activation energy 165 ± 2 kJ/mol

CC#C[C@:1]1(O)[C@H:2]2[CH2:3][C@@H:4]12>>CC#C/[C:1](O)=[CH:2]\[CH:4]=[CH2:3]
broken C1–C4, C2–C3
ΔE = -134 ± 1 kJ/mol   activation energy 291 ± 8 kJ/mol

C(#C[C@@:2]1([OH:3])[C@@H]2C[C@@H]21)[CH3:1]>>C(=C=[C:2]1[C@@H]2C[C@@H]21)=[CH2:1].[OH2:3]
broken C1–H4, C2–O3; formed O3–H4
ΔE = 124 ± 2 kJ/mol   activation energy 300 ± 1 kJ/mol

C[C:1]#[C:2][C@@]1([OH:3])[C@@H]2C[C@@H]21>>C/[CH:1]=[C:2]1\[C@]2([C@@H]3C[C@@H]32)[O:3]1
broken O3–H4; formed C1–H4, C2–O3
ΔE = 53 ± 1 kJ/mol   activation energy 333 ± 1 kJ/mol

CC#[C:1][C@@:2]1([OH:3])[C@@H]2C[C@@H]21>>C1[C@@H]2[C@H]1[C:2]2=[O:3].CC#[CH:1]
broken C1–C2, O3–H4; formed C1–H4
ΔE = 65 ± 2 kJ/mol   activation energy 343 ± 2 kJ/mol